Calculated barriers (electronic energies, gas phase; closed-shell steps only; ±0.7 kcal/mol)

reactant: C=C[C@@H](OC(C)=N)[C@@H]1CO1
product: CC(=N)O/C=C/CCC=O
barrier: 60.6 kcal/mol

reactant: C=C[C@@H](OC(C)=N)[C@@H]1CO1
product: C=C[C@@H](O)[C@@H]1CO1.CC#N
barrier: 63.5 kcal/mol

reactant: C=C[C@@H](OC(C)=N)[C@@H]1CO1
product: C=C/C(=C/CO)OC(C)=N
barrier: 66.2 kcal/mol

reactant: C=C[C@@H](OC(C)=N)[C@@H]1CO1
product: C=C[C@H]1OC(C)=N[C@H]1CO
barrier: 69.0 kcal/mol

reactant: C=C[C@@H](OC(C)=N)[C@@H]1CO1
product: C=C[C@@H](OC(=C)N)[C@@H]1CO1
barrier: 72.5 kcal/mol